Calculated reactions, lowest barriers found (electronic energies, gas phase; products apart; ±0.5 kcal/mol)

CC(O)(S)S
→ CC(=S)S.O: barrier 39 kcal/mol; ΔE 5 kcal/mol
→ CC(O)=S.S: barrier 39 kcal/mol; ΔE 3 kcal/mol
→ CC(=O)S.S: barrier 41 kcal/mol; ΔE 1 kcal/mol
→ C=C(S)S.O: barrier 73 kcal/mol; ΔE 15 kcal/mol